Calculated reactions, lowest barriers found (gas phase, no zero-point energy)

Reactions of C=C1OC/C1=C(\Cl)C=O

| product | barrier (kJ/mol) | reaction energy (kJ/mol) | kind |
|---|---|---|---|
| ClC1=COCC2=C1CO2 | 159 ± 3 | 71 ± 3 | ring closure (ring of 6) |
| O=C1CC2=C(CO2)C1Cl | 263 ± 3 | 15 ± 3 |  |
| ClC1=CO[C@]23C[C@]12CO3 | 288 ± 9 | 132 ± 3 |  |


Reactions of C=C[C@]12O[C@H]1[C@@H]2O

| product | barrier (kJ/mol) | reaction energy (kJ/mol) | kind |
|---|---|---|---|
| C=CC(=O)/C=C\O | 104 ± 1 | -302 ± 1 |  |
| C=C/C(C=O)=C/O | 105 ± 1 | -283 ± 1 |  |
| C=C[C-]1[O+]=CC1O | 105 ± 9 | 47 ± 8 | ring opening |
| C/C=C1/OC1C=O | 108 ± 1 | -145 ± 1 |  |
| C=C[C@H]1O[C][C@@H]1O | 210 ± 1 | 39 ± 1 |  |